Computed activation energies (gas phase, no zero-point energy; relative to separate molecules; ±0.8 kcal/mol)

CC1=CSNO1.N=CSN=C=O

| product | barrier (kcal/mol) | kind |
|---|---|---|
| C=C1ONSC1/C(O)=N\SC=N | 30.2 | addition |
| C=C1ONSC1NCSN=C=O | 45.7 | addition |